Calculated start, saddle point and product (gas phase, electronic energies; machine-learned potential, ±0.02 eV)

CC1SNN=C1F → C/C=C(F)\N=[NH+]/[S-] (ring opening)

Start (Å)
C 0.77 -0.13 1.35
C 0.02 0.67 0.29
S 0.96 1.00 -1.22
N 0.21 -0.42 -1.99
N -1.05 -0.65 -1.43
C -1.13 -0.10 -0.29
F -2.19 -0.29 0.47
H 1.61 0.45 1.73
H 0.10 -0.37 2.18
H 1.15 -1.06 0.92
H -0.34 1.62 0.70
H 0.05 -0.18 -2.97

Saddle point (Å), 1.63 eV above the start
C 0.84 0.01 1.38
C -0.28 0.59 0.57
S 1.35 0.64 -1.37
N 0.18 -0.30 -2.04
N -0.93 -0.69 -1.44
C -1.14 -0.16 -0.26
F -2.44 -0.16 0.08
H 1.63 0.73 1.54
H 0.43 -0.28 2.36
H 1.26 -0.88 0.91
H -0.81 1.40 1.08
H 0.10 -0.36 -3.05

Product (Å), 0.94 eV from the start
C 0.76 -0.11 1.28
C -0.58 0.42 0.92
S 1.44 0.89 -1.68
N 0.31 -0.28 -1.89
N -0.82 -0.56 -1.33
C -1.20 0.23 -0.24
F -2.45 0.67 -0.43
H 1.52 0.67 1.21
H 0.75 -0.49 2.30
H 1.07 -0.92 0.62
H -1.14 0.99 1.66
H 0.49 -0.94 -2.65

Changing bonds at start, saddle and product (Å; atoms numbered as listed): C2–S3 1.81, 2.54, 3.33